Isomers, calculated energies in kJ/mol (gas phase, no zero-point energy; best shapes found; from a machine-learned potential, ±3 kJ/mol)

C/N=C/C(O)=N\C=N < CN1C=[NH+][N-]C(O)=C1 < CN1C=C(O)N2NC12
0, 149, 166

ClC1CCNSC1 < ClCC1CCNS1 < C=NSC(C)CCl < C=CC(CCl)SN
0, 19, 68, 76

C=C(C)SC(=O)CN1CC1 < CC(=S)CC(=O)CN1CC1 < C=C1COC(CN2CC2)S1
0, 8, 40

C/C=C/C(=O)SC(C)=C=O < C[C@@H]1C=C([C@@]2(C)SC2=O)O1 < CC(=C=O)SC1=CC(C)O1 < CC#CO[C@@H]1C(=S)O[C@H]1C < CC1=C/C(=[S+]/C(C)=C/[O-])O1
0, 114, 140, 219, 257

CC(=O)N/C=N/OC(=O)CCF < CC(=O)/N=C/NOC(=O)CCF ≈ C/C(O)=N\C=N\OC(=O)CCF
0, 15, 15

CS(=O)CC(F)S < C[S+](O)CC(F)[S-] < C[S+](O)[CH-]C(F)S < [CH2-][S+](O)CC(F)S
0, 82, 107, 118